Computed barriers and reaction energies (electronic energies, gas phase; relative to separate molecules; closed-shell steps only; ±4 kJ/mol)

reactant: [PH3:3].c1ccc(OCN=[C:1]=[O:2])cc1
product: c1ccc(OC/N=[CH:1]/[O:2][PH2:3])cc1
bonds: broken P3–H4; formed C1–H4, O2–P3
barrier: 275 kJ/mol
reaction energy: -23 kJ/mol